Computed reactions and their energies (gas phase, no zero-point energy; products apart; ±0.6 kcal/mol)

{
 "reactant": "CCOC(=O)OCCN",
 "reactions_kcal_mol": [
  {
   "product": "CCOC1(O)NCCO1",
   "reaction_energy": 11.4
  },
  {
   "product": "C=C.NCCOC(=O)O",
   "reaction_energy": 18.2,
   "type": "loss of ethylene"
  },
  {
   "product": "C=CN.CCOC(=O)O",
   "reaction_energy": 10.7
  },
  {
   "product": "C=COC(=O)OCC.N",
   "reaction_energy": 15.6,
   "type": "loss of ammonia"
  },
  {
   "product": "CCO.O=C1NCCO1",
   "reaction_energy": 7.6,
   "type": "loss of ethanol"
  }
 ]
}

* * *

{
 "reactant": "CCC(=N)COCN",
 "reactions_kcal_mol": [
  {
   "product": "CCC1(N)COCN1",
   "reaction_energy": -8.4
  },
  {
   "product": "C=N.CCC(=N)CO",
   "reaction_energy": 15.6
  },
  {
   "product": "C=N.CCC(=N)C=O.[H][H]",
   "reaction_energy": 42.9
  },
  {
   "product": "CC.N#CCOCN",
   "reaction_energy": 8.3,
   "type": "loss of ethane"
  },
  {
   "product": "CCC#N.COCN",
   "reaction_energy": 6.0
  }
 ]
}

* * *

{
 "reactant": "C1CC2N=C2N1",
 "reactions_kcal_mol": [
  {
   "product": "C=C.N=C1C=N1",
   "reaction_energy": 18.5,
   "type": "retro-[4+2] cycloaddition"
  },
  {
   "product": "N=C1C=CCN1",
   "reaction_energy": -59.0
  },
  {
   "product": "N=C1C2CCN12",
   "reaction_energy": -3.8
  }
 ]
}